Addition, calculated (gas phase, electronic energies; relative to separate molecules; closed-shell steps only; machine-learned potential)

(barrier, reaction energy; eV)
- NC1C(F)=C1Br.NS/C(N)=C/O → N=C(SN)[C@H](O)[C@]1(Br)[C@@H](N)[C@H]1F: 0.77 ± 0.04, -2.45 ± 0.04
- N1S[C@H]2S[C@@H]12.N=NC1=CCN1 → C1=C([N-][NH2+][C@]23NS[C@H]2S3)NC1: 1.85 ± 0.03, 0.59 ± 0.03
- CC#CSCC.CC(N)C1=NN1 → CCS[C][C@H](C)N[C@H](C)C1=NN1: 2.70 ± 0.09, 0.62 ± 0.04
- C/C=C1/CN1S.CC(F)C(N)=O → CC[C@]1(OC(=N)[C@@H](C)F)CN1S: 2.11 ± 0.04, -0.50 ± 0.04
- C=CC(C)C=C.N/N=C\SS → C=CC(C)CCN/N=C\SS: 2.78 ± 0.03, -0.89 ± 0.03
- N=C(N)C(=O)F.N[C@H]1C[C@H]1Br → NC(N)(N[C@H]1C[C@H]1Br)C(=O)F: 1.93 ± 0.03, -0.42 ± 0.03
- BOCN=O.C=C1ONC1=C=S → O=NCOBCC1=C(C=S)NO1: 0.59 ± 0.04, -2.14 ± 0.04
- C/N=C(\Cl)C#N.C=C(C)CS → C=C(CS)CC(Cl)(C#N)NC: 1.59 ± 0.03, -0.84 ± 0.03
- C[C@H]1[C@@H](O)N1N.O=C1COO1 → C[C@H]1[C@@H](O[C@]2(O)COO2)N1N: 1.74 ± 0.04, -0.20 ± 0.03
- C1=CC2=C(CS2)O1.N#CC(O)CF → O[C@H](/C=N/[C@@]12C=COC1=CS2)CF: 2.33 ± 0.04, 0.31 ± 0.04
- C1=NOC=NS1.NC(N)SS → NC(N)SSC1NSC=NO1: 1.38 ± 0.04, -0.58 ± 0.03
- C#Cc1ccco1.[CH2-][S+](C)C → [CH-]=C=C1C=CC(C[S+](C)C)O1: 1.01 ± 0.03, 0.50 ± 0.03
- C=C(C)CPC.C=C(C)PCBr → CPCC(C)(C)C/C(C)=P/CBr: 1.29 ± 0.04, -0.98 ± 0.04
- C=NC/N=C\Cl.NCC1C=NC1 → C=NCNC(Cl)N1C=C(CN)C1: 1.63 ± 0.04, -0.47 ± 0.04
- C=NC(O)(O)Cl.O=C=NCBr → C=NC(O)(Cl)O/C(O)=N\CBr: 1.76 ± 0.03, 0.14 ± 0.03
- C1=CC2=C(CS2)O1.N#CC(O)CF → OC(=C=N[C@]12C=CO[C@H]1CS2)CF: 1.55 ± 0.04, -0.01 ± 0.04
- C=NC(C)S.OC1=CCC=C1 → C/C(S)=N/CC1(O)C=CCC1: 1.40 ± 0.03, -1.31 ± 0.03
- CCSN[SiH3].SCC1=CCO1 → CCSN([SiH3])C1(CS)CCO1: 1.87 ± 0.03, -1.32 ± 0.03
- CC(F)=S.CO/C(F)=C\O → C=C(F)SC(F)(CO)OC: 1.47 ± 0.03, -0.63 ± 0.03
- C/C=C/C=N/C.CC[SiH2]CN → CC/C=C\N(C)[SiH](CC)CN: 1.10 ± 0.03, -1.45 ± 0.03
- CCSN[SiH3].SCC1=CCO1 → CCSN([SiH3])[C@H]1CO[C@@H]1CS: 3.44 ± 0.03, -0.97 ± 0.03
- BC1CCO1.C=C/C=C\S → C/C=C/[C@H](S)B[C@H]1CCO1: 1.71 ± 0.03, -1.45 ± 0.03
- C=CC(=O)PF.C=CC(O)(Cl)Cl → C=CC(Cl)(Cl)OC/C=C(\O)PF: 0.97 ± 0.04, -0.36 ± 0.04
- C#CC(S)C=N.CCCC(=N)Br → C=C(N/C(Br)=C\CC)C(S)C=N: 1.64 ± 0.04, -1.23 ± 0.04
- C=C(C)CPC.C=C(C)PCBr → CP/C=C(/C)CC(C)(C)PCBr: 1.56 ± 0.04, -0.94 ± 0.04